Calculated reaction energies (gas phase, electronic energies; products apart; ±3 kJ/mol)

{
  "reactant": "CCC(/N=N/C)N(CO)CF",
  "reactions_kj_mol": [
    {
      "product": "C=O.CCC(/N=N/C)NCF",
      "reaction_energy": 84,
      "type": "loss of formaldehyde"
    },
    {
      "product": "C=C.CN/N=C/N(CO)CF",
      "reaction_energy": 99,
      "type": "loss of ethylene"
    },
    {
      "product": "C=N/N=C/CC.OCNCF",
      "reaction_energy": 50
    }
  ]
}